Computed activation energies (gas phase, no zero-point energy; relative to separate molecules; closed-shell steps only)

From CCCCC1=N[C@@H]2N[C@]2(C)O1

| product | barrier (kJ/mol) | kind |
|---|---|---|
| CCCCC1N=CN=C(C)O1 | 217 ± 3 |  |
| C=C1OC(CCCC)=NC1N | 263 ± 3 |  |

From C=C=C/C(Br)=C(/CC)C(N)N

| product | barrier (kJ/mol) | kind |
|---|---|---|
| C=C1[CH-]C(Br)=C(CC)C(N)[NH2+]1 | 95 ± 3 | ring closure (ring of 6) |
| C/C=C(/C(N)N)C1(Br)C=C1C | 272 ± 3 |  |

From C=C(S)C(O)(Cl)C(=C)CC

| product | barrier (kJ/mol) | kind |
|---|---|---|
| C=C(S)C(=O)C(=C)CC.Cl | 131 ± 3 | loss of hydrogen chloride |
| CCC1(Cl)CCC(S)=C1O | 176 ± 3 |  |
| CCC1=C(O)C(S)(Cl)CC1 | 178 ± 3 |  |
| C=C1S[C@@](C)(CC)[C@]1(O)Cl | 192 ± 9 |  |
| C=C1SC[C@@H](CC)[C@@]1(O)Cl | 236 ± 9 |  |
| C/C=C1\CC[C@@H](S)[C@@]1(O)Cl | 270 ± 9 |  |

From C1#[N+][CH-]CN1

| product | barrier (kJ/mol) | kind |
|---|---|---|
| C=CN=C=N | 127 ± 2 | ring opening |
| [C-]#[N+]CC=N | 146 ± 2 |  |
| C1=NC=NC1 | 180 ± 1 | [1,2] hydrogen shift |
| CC#N.[C-]#[NH+] | 305 ± 8 |  |
| [C]1CN[C]N1 | 314 ± 1 | [1,2] hydrogen shift |

From O=C1SC12CC2.OC=C=C(O)Cl

| product | barrier (kJ/mol) | kind |
|---|---|---|
| O=C(Cl)/C(=C\O)C1(O)SC12CC2 | 26 ± 4 | addition |

From CC(C)C(O)(O)[C@@H](C)[C@H](C)O

| product | barrier (kJ/mol) | kind |
|---|---|---|
| CC(C)C(=O)[C@@H](C)[C@H](C)O.O | 208 ± 2 | loss of water |
| CCC.C[C@H](O)[C@H](C)C(=O)O | 354 ± 2 |  |
| CC=O.CCC(O)(O)C(C)C | 380 ± 2 | loss of acetaldehyde |

From N#CC1(O)NN1

| product | barrier (kJ/mol) | kind |
|---|---|---|
| N#C[C-](O)[NH+]=N | 160 ± 2 | ring opening |
| N#CC(=O)NN | 182 ± 2 |  |
| N#CC1=NN1.O | 291 ± 2 | loss of water |
| C#N.O=C1NN1 | 295 ± 2 | loss of hydrogen cyanide |

From C=C(/C=N\S)N(C)CS

| product | barrier (kJ/mol) | kind |
|---|---|---|
| C/C(=C\N=S)N(C)CS | 91 ± 3 | [1,5] hydrogen shift |
| CC(/C=N\S)=[N+](/C)C[S-] | 111 ± 3 | [1,5] hydrogen shift |
| C=C(/C=N\S)[NH+](C)C[S-] | 164 ± 3 | [1,3] hydrogen shift |
| CN(CS)C1(C)C=NS1 | 171 ± 3 |  |
| CN1CSCC1/C=N\S | 281 ± 3 |  |

From C/C(C(=O)F)=[N+](\C)S[O-].N=C/C=C(/S)Cl

| product | barrier (kJ/mol) | kind |
|---|---|---|
| CC(C(=O)F)N(C)S(=O)N/C=C/C(=S)Cl | 55 ± 9 | addition |

From C=COCCON=C

| product | barrier (kJ/mol) | kind |
|---|---|---|
| C=CON=C.CC=O | 214 ± 2 | loss of acetaldehyde |
| C=COC=C.CN=O | 258 ± 2 |  |
| C=CO.C=CON=C | 312 ± 2 |  |
| C=COC=C.C=NO | 313 ± 3 |  |

From C=CSC(CC)N=C

| product | barrier (kJ/mol) | kind |
|---|---|---|
| CC/C=N\CCC=S | 122 ± 2 | [3,3] sigmatropic shift |
| C=C=S.CC/C=N/C | 184 ± 2 |  |
| CCC1=NCCCS1 | 242 ± 2 |  |

From ClC12CP1S2

| product | barrier (kJ/mol) | kind |
|---|---|---|
| C=C(Cl)P=S | 116 ± 9 |  |
| C=PC(=S)Cl | 180 ± 2 |  |
| S=C1CP1Cl | 222 ± 9 |  |
| ClSC1=PC1 | 276 ± 8 |  |